Computed activation energies (electronic energies, gas phase; closed-shell steps only; from a machine-learned potential)

{"reactant": "C=N[C@@]1(F)SCC[C@@H]1C", "reactions_kcal_mol": [{"product": "C=CCCS/C(F)=N/C", "barrier": 58.1, "error": 0.6}, {"product": "C=C[C@H](C)[C@](F)(S)N=C", "barrier": 82.6, "error": 2.1}]}